Calculated start, saddle point and product (electronic energies, gas phase; from a machine-learned potential, ±0.4 kcal/mol)

NCC(=O)F.[F-] → F.N/C=C(/[O-])F (hydrogen transfer between molecules)

10
reactant, positions in Å
C -0.3 0.1 0.5
C 1.1 -0.4 0.7
O 1.8 -0.5 1.7
F 1.6 -1.0 -0.4
N -1.1 -0.4 -0.5
H -0.7 0.0 1.5
H -0.1 1.2 0.3
H -1.0 0.4 -1.2
H -0.6 -1.2 -1.0
F -0.7 1.9 -1.7

10
transition state, 1.8 kcal/mol above the reactant
C -0.3 0.1 0.4
C 1.0 -0.5 0.6
O 1.8 -0.5 1.6
F 1.6 -1.0 -0.6
N -1.1 -0.5 -0.6
H -0.8 0.0 1.4
H -0.1 1.3 0.1
H -1.1 0.2 -1.4
H -0.7 -1.3 -1.0
F -0.2 2.4 -0.5

10
product, -0.3 kcal/mol relative to the reactant
C -0.3 -0.1 0.5
C 1.0 -0.5 0.6
O 1.8 -0.4 1.6
F 1.6 -1.0 -0.6
N -1.1 -0.5 -0.7
H -0.8 0.0 1.4
H -0.1 1.5 0.0
H -1.1 0.1 -1.4
H -0.7 -1.4 -1.0
F -0.1 2.5 -0.4

Bond lengths, start to saddle to product (Å; atoms in order): C1-H7 1.10, 1.29, 1.70; H7-F10 2.25, 1.24, 0.99